Computed reactions, easiest found (gas phase, electronic energies; products apart; closed-shell steps only; ±0.6 kcal/mol)

NO[C@@H]1O[C@@H](O)[C@@H]1F
  NO[C@H](O)[C@@H](F)C=O   barrier 45 kcal/mol, ΔE = -11 kcal/mol
  NO/C=C\F.O=CO   barrier 46 kcal/mol, ΔE = +1 kcal/mol
  NOC=O.O/C=C/F   barrier 55 kcal/mol, ΔE = +3 kcal/mol
  N.O=C1O[C@@H](O)[C@@H]1F   barrier 76 kcal/mol, ΔE = -45 kcal/mol
  NOC(CF)OC=O   barrier 83 kcal/mol, ΔE = -21 kcal/mol
CC(F)C1=CCCS1
  C=CC1=CCCS1.F   barrier 59 kcal/mol, ΔE = +12 kcal/mol
  CC(F)C1=C[CH-]C[SH+]1   barrier 63 kcal/mol, ΔE = +53 kcal/mol
  C/C=C\C(=S)C(C)F   barrier 74 kcal/mol, ΔE = +15 kcal/mol
  C=CCC(=S)C(C)F   barrier 77 kcal/mol, ΔE = +18 kcal/mol